Loss of carbon monoxide, calculated barrier and reaction energy (electronic energies, gas phase; products apart; closed-shell steps only; ±0.6 kcal/mol)

(barrier, reaction energy; kcal/mol)
O=C1OC2=C=C(OCS2)S1 → O=C1SCOC2=C1S2.[C-]#[O+]: 6.7, -49.6
O=C1O/C(=C\CCl)CC[SiH2]1 → ClC/C=C1/CC[SiH2]O1.[C-]#[O+]: 22.4, -18.3
COC1COC(=O)C(=O)C1 → COC1COC(=O)C1.[C-]#[O+]: 51.5, -5.4
C[C@]1(O)CO[C@H](C=O)O1 → [C-]#[O+].[CH]OCC(C)(O)O: 82.5, +59.7
C[C@H]1CCC[C@@]1(F)C(=O)F → CC1CCCC1(F)F.[C-]#[O+]: 84.1, +7.0
CC1(CCl)COC1=O → CC1(CCl)CO1.[C-]#[O+]: 88.8, +26.3